Lowest calculated barriers found (gas phase, electronic energies; products apart; closed-shell steps only; ±2 kJ/mol)

**C[C@@H](Br)[C@](C)(O)S**
  CC(=S)C(C)Br.O   activation energy 165 kJ/mol; reaction energy 51 kJ/mol
  C[C@H](S)[C@@](C)(O)Br   activation energy 166 kJ/mol; reaction energy -15 kJ/mol
  CC(=O)C(C)Br.S   activation energy 197 kJ/mol; reaction energy 39 kJ/mol
  C/C(O)=C(\C)Br.S   activation energy 238 kJ/mol; reaction energy 71 kJ/mol
  Br.CC(C)C(O)=S   activation energy 257 kJ/mol; reaction energy 23 kJ/mol
  C=C(S)C(C)Br.O   activation energy 290 kJ/mol; reaction energy 64 kJ/mol
  CC(O)=S.CCBr   activation energy 327 kJ/mol; reaction energy 35 kJ/mol

* * *

**CNOCC(C)=C(OC)OC**
  C=C(C)C(OC)OC.CN=O   activation energy 189 kJ/mol; reaction energy 66 kJ/mol
  C=N.COC(OC)=C(C)CO   activation energy 247 kJ/mol; reaction energy -74 kJ/mol

* * *

**C[C@@]12NC[C@@H]1C(=O)[C@@H]2Cl**
  C/C(=C/Cl)NCC=C=O   activation energy 121 kJ/mol; reaction energy -27 kJ/mol

* * *

**CC(O)(Br)CO**
  Br.CC(=O)CO   activation energy 104 kJ/mol; reaction energy 51 kJ/mol
  Br.C=C(O)CO   activation energy 144 kJ/mol; reaction energy 106 kJ/mol
  Br.CC(O)C=O   activation energy 223 kJ/mol; reaction energy 70 kJ/mol
  OCC(O)CBr   activation energy 269 kJ/mol; reaction energy 30 kJ/mol
  C=C(Br)CO.O   activation energy 340 kJ/mol; reaction energy 100 kJ/mol

* * *

**CSCN(CO)CCN**
  C=O.CSCNCCN   activation energy 173 kJ/mol; reaction energy 81 kJ/mol
  CSCN1CCNC1.O   activation energy 251 kJ/mol; reaction energy 17 kJ/mol
  C=CN(CO)CSC.N   activation energy 299 kJ/mol; reaction energy 40 kJ/mol
  C[N+](CO)(C[S-])CCN   activation energy 301 kJ/mol; reaction energy 70 kJ/mol
  C=CN.CSCNCO   activation energy 302 kJ/mol; reaction energy 65 kJ/mol

* * *

**CC#C/C(=C/CO)OCS**
  C=S.CC#CC(=O)CCO   activation energy 143 kJ/mol; reaction energy 31 kJ/mol
  C=S.CC#C/C(O)=C/CO   activation energy 198 kJ/mol; reaction energy 74 kJ/mol

* * *

**C=C(CN)N(C)C**
  CN(C)C1(C)CN1   activation energy 256 kJ/mol; reaction energy 47 kJ/mol
  C=C([CH-]N)[NH+](C)C   activation energy 297 kJ/mol; reaction energy 209 kJ/mol
  CN(C)[C@@H]1C[C@@H]1N   activation energy 327 kJ/mol; reaction energy 39 kJ/mol

* * *

**C[C@@](NN)(ON)N1C[C@H]1F**
  C/C(=N\N)N1CC1F.NO   activation energy 215 kJ/mol; reaction energy 44 kJ/mol
  C/C(=N\C(F)CNN)ON   activation energy 239 kJ/mol; reaction energy -87 kJ/mol
  C=C(ON)N1CC1F.NN   activation energy 325 kJ/mol; reaction energy 116 kJ/mol